Isomers by computed energy, kcal/mol (electronic energies, gas phase; best shapes found; ±0.6 kcal/mol)

N=Cc1ccco1  0.0
N#CC1=CCCO1  4.7
N=C=C1C=CCO1  33.8
C1=CC2(C=N2)OC1  42.0
C=C/C=C(\[O-])C#[NH+]  53.7

---

BrC1=C2CC2C=C1  0.0
BrC1=CCC2=C1C2  20.7
BrC1=C2CC2=CC1  22.8

---

C[C@]1(Cl)CN[C@H](N)C1  0.0
CC(Cl)(CN)CC=N  9.9
CC(Cl)(/C=C/N)CN  11.4
CC(C=N)(CN)CCl  12.4

---

C[C@]1(CN)CC[C@@H](Br)S1  0.0
NC[C@H]1CC[C@@H](Br)SC1  2.4
C/C(=C/N)CCC(S)Br  17.1
C/C(=C/CC(S)Br)CN  22.6
C=C(CN)CCC(S)Br  23.6

---

C=N/C(Cl)=C(/N)C(=C)O  0.0
C=NC(C)(Cl)C(N)=C=O  10.3
C=NC1(Cl)CC(O)=C1N  15.0
C=NC(Cl)CC(O)=C=N  27.5
C=[NH+]C1(Cl)CC([O-])=C1N  37.1
CN1[C@@]2(Cl)C=C(O)[C@@]12N  48.4

---

C=C(C(F)=S)C(C)O  0.0
CC1=C(F)SC(C)O1  2.1
C=CC(C)(O)C(F)=S  3.7
C[C@H]1O[C@]1(C)C(F)=S  10.8
C/C=[O+]\C(C)=C(/F)[S-]  44.0

---

C=C1C(=O)N(C)C(=C)C1N  0.0
C#CC(=O)N(C)/C(C)=C/N  40.7
C/N=C(\C)C(N)C=C=C=O  51.0

---

CC(=O)C1(CN)CCC1  0.0
C=CC/C(CN)=C(\C)O  3.3
C=C(O)C1(CN)CCC1  7.9

---

CC(=O)C#CCN  0.0
C=C(O)C#CCN  10.1
CC(O)=C=C=CN  12.8
CC([O-])=C=CC=[NH2+]  21.1
CC(=O)C1=[C-]C[NH2+]1  56.7
CC1(O)C#CCN1  60.1

---

C[C@]12N[C@@]1(C)C2=S  0.0
CC1=C2SCC2N1  3.3
CSC1=CN=C1C  6.7
CC(=N)C1=S(C)#C1  17.7
CSC1=C2NC21C  28.7